Isomers, calculated energies in kJ/mol (gas phase, no zero-point energy; best shapes found; ±3 kJ/mol)

CSC1=CC(C)(F)CC1  0
CCC(C)(F)C(C)=C=S  79
CCC(C)(F)C#CSC  145
C=[S+]/[C-]=C/C(C)(F)CC  294

---

C/C(=C\C(C)F)CC=O  0
C=C(C)[C@@H](C)[C@@H](F)C=O  16
C[C@H]1[C@@H](F)[C@]1(C)CC=O  46
C[C@H]1[C@@H](F)[C@]1(C)/C=C/O  78

---

C/N=C1\OC[C@H]2OCO[C@H]12  0
CNC#CC(CO)OC=O  5
CN=C=C1OCOC1CO  45

---

C=NC1(C)COPN1  0
CC1(C=O)NCPN1  27
C=NC(C)(C=O)NP  116